Computed reactions, easiest found (gas phase, electronic energies; products apart, ions in contact; closed-shell steps only; from a machine-learned potential)

CSC1C(=O)OCSC1=C=O

| product | barrier (kJ/mol) | reaction energy (kJ/mol) | kind |
|---|---|---|---|
| C=S.O=CC1=CC(=O)OCS1 | 185 ± 3 | 72 ± 3 |  |
| C=S.O=C=C1C=C(O)OCS1 | 201 ± 3 | 166 ± 3 |  |
| CSC(C=O)C(=C=O)SC=O | 295 ± 3 | 36 ± 3 |  |
| CSC(=C=O)C(=C=O)SCO | 296 ± 3 | 80 ± 3 |  |

COC([O-])(F)OCCN

| product | barrier (kJ/mol) | reaction energy (kJ/mol) | kind |
|---|---|---|---|
| COC(=O)[O-].NCCF | 239 ± 3 | -81 ± 3 |  |
| CF.NCCOC(=O)[O-] | 246 ± 3 | -62 ± 3 | loss of fluoromethane |
| C=CN.COC([O-])(O)F | 296 ± 3 | 42 ± 3 |  |

CCCC(C)(CBr)NC

| product | barrier (kJ/mol) | reaction energy (kJ/mol) | kind |
|---|---|---|---|
| CC/C=C(\C)CBr.CN | 308 ± 3 | 70 ± 3 | loss of methylamine |
| C=C.CNC(C)(C)CBr | 403 ± 9 | 100 ± 3 | loss of ethylene |
| CCC.CN/C(C)=C\Br | 416 ± 3 | 70 ± 3 |  |
| C/N=C(\C)CBr.CCC | 430 ± 3 | 60 ± 3 |  |
| C/N=C(/C)CBr.CCC | 442 ± 3 | 65 ± 3 |  |

CC1=C=C(N)C(Br)=C1

| product | barrier (kJ/mol) | reaction energy (kJ/mol) | kind |
|---|---|---|---|
| CC1=CC(=N)C(Br)=C1 | 93 ± 9 | -247 ± 9 | [1,3] hydrogen shift |
| Br.C#CC(=N)C#CC | 129 ± 9 | 36 ± 9 | loss of hydrogen bromide |